Calculated relative energies of isomers, kJ/mol (gas phase, no zero-point energy; best shapes found; ±2 kJ/mol)

COC(C)C=N  0
CC/C=N/OC  98
C/C=C/NOC  152

CP(C)C/C(N)=N\O  0
CP(C)CC(=[NH2+])N[O-]  34
CP(C)CC(N)N=O  97
CP(C)C(CN)N=O  110

O=C(O)C1=NOC(O)C1  0
O=C(O)C(/C=C\O)=N/O  48
O=N[C@@H]1C[C@@H](O)OC1=O  91
O=CCC(N=O)C(=O)O  120
O=NC1C=COC1(O)O  163

OCB1CCC=N1  0
OCC1=NBCC1  2
N#CCCBCO  79
OCBN=C1CC1  146
N=C1CC1BCO  219

CC(=O)C(CN(C)C)N=O  0
CN(C)C/C(=N\O)C1CO1  36
CN(C)C/C(=C/CO)N=O  53
CN(C)C[C@@H](N=O)[C@@H]1CO1  114
C[N+](C)=C[C@@H](N[O-])[C@@H]1CO1  199

C=C[Si](C)(C)C=O  0
CC(C)[Si](C)=C=O  67
C[C@@H]1C[Si@@]1(C)C=O  74
C=[Si](C=O)CCC  121

C/C=C(\C#N)CC  0
C/C=C1/CCC1=N  99
C=CC1=C(N)CC1  111
C=CC(=C=N)CC  116
C/C=C1/C[C@@H]2N[C@H]12  194

CC#CCC(N=O)ON=O  0
CC#CCC(N=O)[N+](=O)[O-]  12
CC#CC/C=[N+](\[O-])ON=O  86
C=C=C(C)O/[N+]([O-])=C\N=O  109

CC1CSON1  0
CC(CS)N=O  14
CC1CSN1O  33
CC(C=[SH+])N[O-]  116

COC/C(CCCO)=N\O  0
COCC(CCCO)N=O  75
COCCCCCON=O  93